Loss of ethylene: 12 computed examples (electronic energies, gas phase; closed-shell steps only; machine-learned potential)

barrier in kJ/mol
C=CC1(C(C)C)CC(=N)NS1 → C=C.CC(C)c1cc(=N)[nH]s1: 310 ± 9
C=C(SC)C(C)CC → C/C=C(\C)SC.C=C: 248 ± 2
C=CN(S)CC → C/C=N/S.C=C: 235 ± 2
C=C(C(=O)F)C(C)CC → C/C=C(\C)C(=O)F.C=C: 232 ± 3
CCC(N)C#N → C=C.N=C=CN: 303 ± 2
CCC/C=C(\C)OC#N → C=C.C=CC(C)OC#N: 269 ± 3
C=C/C(N)=C(/C)OCC → C=C.C=CC(N)C(C)=O: 191 ± 3
C[Si](C)(C)CCN → C=C.C[Si](C)(C)N: 219 ± 2
CCN1ON=C1C → C=C.CC1=NON1: 229 ± 2
CCN(C)C(F)CC#N → C=C.CNC(F)CC#N: 331 ± 3
C=C(N)C(O)(CC)[SiH2]C → C=C.C[SiH2]/C(O)=C(\C)N: 224 ± 3
CCOC(F)(C=S)CC → C=C.CCC(O)(F)C=S: 280 ± 3